Calculated relative energies of isomers, eV (gas phase, electronic energies; best shapes found; from a machine-learned potential)

C=CC(=N)BC  0.00
CBC1C=NC1  0.43 ± 0.02
CBC1=CCN1  0.53 ± 0.02
C/[BH-]=C1\CC=[NH+]1  1.05 ± 0.02

O=C(Br)CCS  0.00
OC1(Br)CCS1  0.66 ± 0.02
O[C@@H]1SC[C@@H]1Br  0.70 ± 0.02
[OH+]=C(Br)CC[S-]  2.60 ± 0.09

CSC(O)(C(=O)F)C(N)(N)S  0.00
CS[C@@](O)(C(=O)F)[C@@](N)([NH3+])[S-]  0.39 ± 0.03
CS[C@@]1(O)C(N)(N)S[C@]1(O)F  0.54 ± 0.03

OC(F)=C1CC1  0.00
C=C=C(F)CO  0.18 ± 0.02
OCCC#CF  0.76 ± 0.02

CNC(Cl)C(C)=O  0.00
OC/C=C\NCCl  0.71 ± 0.02
CN/C(Cl)=C/CO  0.76 ± 0.02
CN[C@@H](Cl)[C@@H]1CO1  1.19 ± 0.02

C1CC(C2CC2)SN1  0.00
C=NS/C(C)=C\CC  0.14 ± 0.02
C=NSC(C)C(=C)C  0.15 ± 0.02
C=NSC(C)/C=C/C  0.16 ± 0.02
C=NSC(C)C1CC1  0.48 ± 0.02